Computed reactions and their energies (gas phase, no zero-point energy; products apart, ions in contact)

**C[C@](O)(OO)[C@H](N)O**

| product | reaction energy (eV) | kind |
|---|---|---|
| CC(O)(C=O)OO.N | 0.58 ± 0.02 | loss of ammonia |
| CC(=O)O.[NH2+]=CO.[OH-] | 1.45 ± 0.09 |  |
| CC(=O)C(N)O.OO | 0.67 ± 0.02 |  |
| CC(O)(C=N)OO.O | 0.60 ± 0.02 | loss of water |

**B/C(N)=N/OC(=C)C**

| product | reaction energy (eV) | kind |
|---|---|---|
| BN=C=N.C=C(C)O | -1.62 ± 0.02 |  |
| BC(N)N=O.C=C=C | 2.70 ± 0.02 |  |